Easiest reactions found, calculated (gas phase, no zero-point energy; reactants and products apart; closed-shell steps only; from a machine-learned potential)

**C=C(N)[SiH2]Br.[SiH3]C1C=CN1**

| product | barrier (kJ/mol) | reaction energy (kJ/mol) |
|---|---|---|
| N=C(C[C@H]1C[C@H]([SiH3])N1)[SiH2]Br | 112 ± 3 | -111 ± 3 |
| C[C@](N)([SiH2]Br)[C@@H]1C=C([SiH3])N1 | 137 ± 3 | -100 ± 3 |

**NC1=CBCC1.S=C1COC1=S**

| product | barrier (kJ/mol) | reaction energy (kJ/mol) |
|---|---|---|
| NC1=CB(SC2=C(S)OC2)CC1 | 88 ± 4 | -141 ± 4 |
| N[C@H]1CCB[C@@H]1SC1=COC1=S | 153 ± 4 | 32 ± 4 |

**N=C(O)CCS.NC(C=O)C=S**

| product | barrier (kJ/mol) | reaction energy (kJ/mol) |
|---|---|---|
| NC(C=O)CSN/C(O)=C\CS | 146 ± 4 | -9 ± 4 |
| N=C(CCS)OSCC(N)C=O | 232 ± 4 | -18 ± 4 |

**C[C@]1(Cl)CCN2CO[C@H]21**

| product | barrier (kJ/mol) | reaction energy (kJ/mol) |
|---|---|---|
| C=NCCC(C)(Cl)C=O | 148 ± 3 | -35 ± 3 |
| C=O.CC1(Cl)C=NCC1 | 160 ± 3 | -2 ± 3 |
| C=C1CCN2COC12.Cl | 259 ± 3 | 80 ± 3 |

**CC1=CCC(=O)NN1**

| product | barrier (kJ/mol) | reaction energy (kJ/mol) |
|---|---|---|
| CC1=CCC(O)=NN1 | 171 ± 2 | 4 ± 2 |
| CC1=[NH+]N=C([O-])CC1 | 213 ± 2 | 41 ± 2 |
| CC1=CC=C(O)NN1 | 277 ± 2 | 75 ± 2 |
| CC1=CCC2(O)NN12 | 313 ± 2 | 116 ± 2 |
| CC1=CC=C([O-])[NH2+]N1 | 313 ± 2 | 146 ± 2 |
| C/C(=C/C=C=O)NN | 329 ± 2 | 136 ± 2 |
| C=C1[CH-]CC(=O)N[NH2+]1 | 330 ± 2 | 281 ± 2 |
| C/C(=C/CC=O)N=N | 381 ± 3 | 116 ± 2 |

**C[C@]12O[C@@]1(F)[C@@]2(C)C(O)=S**

| product | barrier (kJ/mol) | reaction energy (kJ/mol) |
|---|---|---|
| C/C(C(=O)F)=C(/C)C(O)=S | 39 ± 3 | -304 ± 3 |
| C[C@]12O[C@@]1(F)[C@@]2(C)C(=O)S | 129 ± 3 | -5 ± 3 |

**CO[C@H](N)[C@@H](C)N**

| product | barrier (kJ/mol) | reaction energy (kJ/mol) |
|---|---|---|
| CC(N)C=N.CO | 244 ± 2 | 74 ± 2 |
| C/C(N)=C\N.CO | 272 ± 2 | 79 ± 2 |
| CO[C-](N)C(C)[NH3+] | 296 ± 2 | 285 ± 2 |
| CC(N)C=O.CN | 299 ± 2 | 48 ± 2 |
| COC([NH3+])[C-](C)N | 322 ± 2 | 283 ± 2 |

**C=CCC(Cl)Cl.CC(=O)OP**

| product | barrier (kJ/mol) | reaction energy (kJ/mol) |
|---|---|---|
| CC(=O)OPCCCC(Cl)Cl | 125 ± 3 | -122 ± 3 |
| C[C@]1(O)C[C@@H](CC(Cl)Cl)PO1 | 191 ± 3 | -114 ± 3 |
| CC(O)(C/C=C\C(Cl)Cl)OP | 202 ± 3 | 2 ± 3 |
| C=C(OP)OCCCC(Cl)Cl | 209 ± 3 | 48 ± 3 |
| C=C(CC(Cl)Cl)C(C)=O.OP | 284 ± 3 | 19 ± 3 |
| C=CC(C(C)=O)C(Cl)Cl.OP | 312 ± 3 | 46 ± 3 |

**C=CSC(N)(O)C(=O)NN**

| product | barrier (kJ/mol) | reaction energy (kJ/mol) |
|---|---|---|
| CC=S.NNC(=O)C(N)=O | 131 ± 3 | -23 ± 3 |
| CC=S.N=C(O)C(=O)NN | 131 ± 3 | 38 ± 3 |
| C=CS.N=C(O)C(=O)NN | 219 ± 3 | 49 ± 3 |
| C=CSC(=N)C(=O)NN.O | 247 ± 3 | 46 ± 3 |

**CC[C@H](O)[C@H](F)CCl**

| product | barrier (kJ/mol) | reaction energy (kJ/mol) |
|---|---|---|
| CC/C(O)=C/CCl.F | 273 ± 2 | 29 ± 2 |
| CCC(O)/C=C\Cl.F | 278 ± 2 | 63 ± 2 |
| C/C=C\C(F)CCl.O | 304 ± 2 | 58 ± 2 |
| CC/C=C(\F)CCl.O | 311 ± 2 | 53 ± 2 |
| CC.O=CC(F)CCl | 375 ± 2 | 74 ± 2 |

**C=C(Br)CSP.C=C(C)OC=N**

| product | barrier (kJ/mol) | reaction energy (kJ/mol) |
|---|---|---|
| C=C(CCC(Br)CSP)OC=N | 148 ± 4 | -103 ± 4 |
| C=C(Br)CSPOC(=C)C.C=N | 294 ± 4 | -24 ± 4 |

**C=CC1(O)CCCOC1**

| product | barrier (kJ/mol) | reaction energy (kJ/mol) |
|---|---|---|
| C=CCOC/C(O)=C\C | 273 ± 2 | 88 ± 2 |
| C[C@H]1O[C@]12CCCOC2 | 295 ± 2 | 40 ± 2 |
| C=CC1=CCCOC1.O | 316 ± 2 | 49 ± 2 |
| C=CC1=COCCC1.O | 321 ± 2 | 28 ± 2 |
| C=CCC(O)(C=C)CO | 358 ± 2 | 58 ± 2 |
| C=C=C1CCCOC1.O | 363 ± 2 | 112 ± 2 |
| C=C.O=C1CCCOC1 | 368 ± 2 | 72 ± 2 |
| C=CC(=O)CCCOC | 383 ± 2 | 38 ± 2 |
| C[C@H]1[C@H]2CC[C@]1(O)CO2 | 420 ± 2 | -37 ± 2 |